Computed reactions and their energies (electronic energies, gas phase; closed-shell steps only)

**O=C(C[SiH3])/N=C/[N+](=O)[O-]**

| product | reaction energy (kJ/mol) |
|---|---|
| C=C([O-])/[N+]([SiH3])=C/[N+](=O)[O-] | 110 ± 9 |
| O=NO/C=N/C(=O)C[SiH3] | -42 ± 3 |


**COc1ccc(CC(=O)/N=C/CF)cc1**

| product | reaction energy (kJ/mol) |
|---|---|
| COc1ccc2c(c1)C(CF)N=C(O)C2 | -85 ± 4 |


**CC(=O)/N=C\N**

| product | reaction energy (kJ/mol) |
|---|---|
| C/C(O)=N/C=N | 28 ± 2 |